Computed reactant, transition state and product (gas phase, electronic energies; ±3 kJ/mol)

C=CC(=O)[C@]1(Cl)C[C@H]1C → C=CC/C(Cl)=C(\O)C=C

Start (Å)
C 0.527 -3.295 1.093
C 0.521 -1.964 1.180
C -0.138 -1.158 0.122
O -0.585 -1.669 -0.888
C -0.254 0.330 0.272
Cl 0.267 1.028 1.797
C -1.424 0.981 -0.425
C -0.057 1.141 -0.999
C 0.646 2.468 -0.971
H 0.054 -3.789 0.256
H 0.998 -3.901 1.851
H 0.979 -1.452 2.012
H -2.112 0.304 -0.906
H -1.846 1.835 0.085
H 0.160 0.504 -1.846
H 0.365 3.050 -1.847
H 1.728 2.338 -0.980
H 0.381 3.038 -0.083

Saddle point (Å), 219 kJ/mol above the start
C 1.764 -2.320 1.252
C 0.951 -1.306 1.556
C 0.054 -0.724 0.536
O 0.028 -1.210 -0.639
C -0.757 0.385 0.826
Cl -0.837 1.064 2.412
C -1.618 1.014 -0.194
C -0.981 1.428 -1.466
C 0.401 1.180 -1.694
H 1.766 -2.730 0.252
H 2.427 -2.746 1.991
H 0.934 -0.887 2.552
H -2.290 0.204 -0.529
H -2.267 1.787 0.216
H -1.648 1.642 -2.295
H 0.804 1.569 -2.621
H 0.481 0.025 -1.633
H 0.999 1.413 -0.800

Product (Å), 21 kJ/mol from the start
C 1.791 -2.345 1.333
C 0.977 -1.314 1.583
C 0.119 -0.722 0.569
O 0.127 -1.382 -0.630
C -0.666 0.360 0.737
Cl -0.606 1.271 2.210
C -1.609 0.861 -0.315
C -0.960 1.520 -1.505
C 0.348 1.706 -1.674
H 1.857 -2.779 0.347
H 2.395 -2.768 2.120
H 0.914 -0.886 2.571
H -2.211 0.020 -0.671
H -2.311 1.561 0.140
H -1.646 1.855 -2.276
H 0.727 2.189 -2.563
H -0.099 -0.759 -1.330
H 1.065 1.396 -0.925

Bond lengths, start to saddle to product (Å; atoms in order): C5-C8 1.52, 2.53, 2.54; C9-H17 1.09, 1.16, 2.53; O4-H17 4.63, 1.65, 0.96


N#CCc1cc(B(O)O)n[nH]1 → N#CCc1cc(B(O)O)[nH]n1 ([1,5] hydrogen shift)

Start (Å)
C 0.442 -0.349 0.595
C -0.927 -0.394 0.482
N -1.235 0.347 -0.610
N -0.165 0.868 -1.217
C 0.880 0.453 -0.488
C -1.968 -1.058 1.331
C -3.281 -1.027 0.687
N -4.295 -0.954 0.138
B 2.338 0.839 -0.864
O 3.325 0.322 -0.070
O 2.550 1.648 -1.937
H 1.052 -0.820 1.344
H -2.150 0.501 -0.998
H -1.697 -2.096 1.518
H -2.053 -0.564 2.299
H 4.215 0.578 -0.313
H 3.468 1.841 -2.130

Saddle point (Å), 211 kJ/mol above the start
C 0.377 -0.301 0.580
C -1.003 -0.180 0.611
N -1.420 0.719 -0.300
N -0.241 1.152 -1.018
C 0.811 0.489 -0.486
C -1.978 -0.836 1.544
C -3.271 -1.106 0.913
N -4.295 -1.334 0.429
B 2.263 0.676 -1.024
O 3.252 0.075 -0.298
O 2.448 1.404 -2.155
H 0.998 -0.887 1.236
H -1.213 0.549 -1.505
H -1.568 -1.778 1.905
H -2.153 -0.202 2.414
H 4.140 0.196 -0.635
H 3.355 1.497 -2.445

Product (Å), -18 kJ/mol from the start
C 0.359 -0.399 0.640
C -1.029 -0.191 0.673
N -1.430 0.571 -0.344
N -0.310 0.844 -1.013
C 0.807 0.290 -0.477
C -2.007 -0.681 1.698
C -3.325 -0.982 1.141
N -4.376 -1.242 0.736
B 2.205 0.482 -1.109
O 3.274 -0.097 -0.497
O 2.251 1.232 -2.251
H 0.963 -0.968 1.325
H -0.358 1.402 -1.847
H -1.623 -1.586 2.168
H -2.136 0.061 2.487
H 4.119 0.044 -0.922
H 3.117 1.354 -2.642

Bond lengths, start to saddle to product (Å; atoms in order): N3-H13 1.01, 1.24, 2.02; N4-H13 2.03, 1.24, 1.00


C[C@@H]1CNC[C@H](C)N1C → CC1[CH-]NCC(C)[NH+]1C (hydrogen shift)

Start (Å)
C -2.163 -0.361 -1.306
C -0.873 0.283 -0.821
C -1.219 1.436 0.105
N -0.004 2.086 0.566
C 0.807 1.134 1.303
C 1.192 -0.028 0.404
C 2.053 -0.999 1.202
N -0.019 -0.679 -0.114
C 0.331 -1.792 -0.984
H -2.635 -0.910 -0.491
H -2.005 -1.042 -2.138
H -2.852 0.413 -1.646
H -0.327 0.703 -1.684
H -1.823 2.159 -0.442
H -1.823 1.034 0.933
H -0.233 2.876 1.154
H 0.284 0.722 2.180
H 1.714 1.630 1.646
H 1.783 0.380 -0.434
H 2.563 -1.724 0.574
H 1.435 -1.537 1.922
H 2.817 -0.446 1.748
H -0.568 -2.300 -1.321
H 0.925 -2.520 -0.441
H 0.901 -1.466 -1.869

Saddle point (Å), 309 kJ/mol above the start
C -2.113 -0.287 -1.300
C -0.831 0.367 -0.817
C -1.168 1.561 0.079
N 0.027 2.115 0.672
C 0.729 1.033 1.395
C 1.329 0.128 0.348
C 2.340 -0.834 0.929
N 0.031 -0.581 -0.036
C 0.116 -1.932 -0.597
H -2.655 -0.743 -0.470
H -1.939 -1.042 -2.064
H -2.751 0.482 -1.732
H -0.237 0.704 -1.669
H -1.676 2.307 -0.537
H -1.872 1.191 0.842
H -0.238 2.841 1.323
H -0.251 -0.351 1.094
H 1.478 1.463 2.060
H 1.712 0.621 -0.552
H 2.721 -1.547 0.201
H 1.916 -1.371 1.777
H 3.183 -0.249 1.295
H -0.871 -2.382 -0.619
H 0.758 -2.536 0.033
H 0.522 -1.907 -1.608

Product (Å), 289 kJ/mol from the start
C -2.182 -0.287 -1.206
C -0.879 0.357 -0.766
C -1.149 1.568 0.121
N 0.090 2.160 0.556
C 0.821 1.151 1.356
C 1.310 0.119 0.425
C 2.258 -0.865 1.079
N 0.005 -0.617 -0.027
C 0.210 -1.879 -0.760
H -2.705 -0.731 -0.359
H -2.047 -1.042 -1.976
H -2.823 0.492 -1.617
H -0.289 0.672 -1.628
H -1.730 2.276 -0.475
H -1.765 1.218 0.970
H -0.122 2.954 1.143
H -0.430 -0.758 0.900
H 1.651 1.621 1.880
H 1.710 0.472 -0.545
H 2.700 -1.572 0.379
H 1.762 -1.408 1.882
H 3.067 -0.291 1.528
H -0.740 -2.374 -0.929
H 0.852 -2.527 -0.174
H 0.684 -1.658 -1.713

Changing bonds at start, saddle and product (Å; atoms numbered as listed): C5-H17 1.10, 1.72, 2.33; N8-H17 2.71, 1.19, 1.03